Easiest reactions found, calculated (gas phase, no zero-point energy; relative to separate molecules; products apart, ions in contact; closed-shell steps only)

reactant: C#N.C=C(C)c1ccccn1
product: C=C(CC=N)c1ccccn1
barrier: 33.5 ± 0.8 kcal/mol
reaction energy: -8.0 ± 0.8 kcal/mol

reactant: C#N.C=C(C)c1ccccn1
product: CC1=C2N=CC=CC2C=NC1
barrier: 39.9 ± 0.8 kcal/mol
reaction energy: 3.9 ± 0.8 kcal/mol

reactant: C#N.C=C(C)c1ccccn1
product: C=C(C)[C@@]12C=C[C@@H](C=N1)C=N2
barrier: 40.0 ± 0.8 kcal/mol
reaction energy: 18.2 ± 0.8 kcal/mol

reactant: C#N.C=C(C)c1ccccn1
product: C=C(C)[C@]12C=C[C@H](C=N1)N=C2
barrier: 41.7 ± 0.8 kcal/mol
reaction energy: 19.2 ± 0.8 kcal/mol

reactant: C#N.C=C(C)c1ccccn1
product: C=NCC(=C)c1ccccn1
barrier: 43.5 ± 0.8 kcal/mol
reaction energy: 0.4 ± 0.8 kcal/mol

reactant: C#N.C=C(C)c1ccccn1
product: CC(C)=C1N=CC=CC1C#N
barrier: 50.4 ± 0.8 kcal/mol
reaction energy: 3.3 ± 0.8 kcal/mol

reactant: C#N.C=C(C)c1ccccn1
product: C/C(CC#N)=C1\CC=CC=N1
barrier: 70.2 ± 0.8 kcal/mol
reaction energy: 0.9 ± 0.8 kcal/mol

---

reactant: C=[N+](C)[O-].Nc1ccccn1
product: CN(O)Cn1ccccc1=N
barrier: 10.4 ± 0.8 kcal/mol
reaction energy: -6.9 ± 0.8 kcal/mol

reactant: C=[N+](C)[O-].Nc1ccccn1
product: CN1C[C@H]2C=CC(N)=N[C@H]2O1
barrier: 26.3 ± 0.8 kcal/mol
reaction energy: -3.8 ± 0.8 kcal/mol

reactant: C=[N+](C)[O-].Nc1ccccn1
product: CN(O)CNc1ccccn1
barrier: 32.2 ± 0.8 kcal/mol
reaction energy: -15.8 ± 0.8 kcal/mol

reactant: C=[N+](C)[O-].Nc1ccccn1
product: CN(O)Cc1ccnc(N)c1
barrier: 37.2 ± 0.8 kcal/mol
reaction energy: -22.4 ± 0.8 kcal/mol

reactant: C=[N+](C)[O-].Nc1ccccn1
product: C[N+](C)=O.N=c1cccc[n-]1
barrier: 39.2 ± 2.1 kcal/mol
reaction energy: 35.0 ± 2.1 kcal/mol

---

reactant: C=CC=C.FC(F)(F)Oc1ccccn1
product: C=C[C@H]1C[C@@]2(OC(F)(F)F)C=C[C@@H]1C=N2
barrier: 31.6 ± 1.1 kcal/mol
reaction energy: -0.4 ± 1.1 kcal/mol

reactant: C=CC=C.FC(F)(F)Oc1ccccn1
product: C/C=C\Cc1ccc(OC(F)(F)F)nc1
barrier: 46.9 ± 2.3 kcal/mol
reaction energy: -22.8 ± 1.1 kcal/mol

---

reactant: CO/N=C(/N)C1=NC1
product: CONC(=N)C1=NC1
barrier: 51.5 ± 0.6 kcal/mol
reaction energy: 6.5 ± 0.6 kcal/mol

reactant: CO/N=C(/N)C1=NC1
product: CN1C/C1=C(\N)N=O
barrier: 68.8 ± 0.6 kcal/mol
reaction energy: 11.2 ± 0.6 kcal/mol

reactant: CO/N=C(/N)C1=NC1
product: CON/C(N)=C1C=N\1
barrier: 94.8 ± 0.6 kcal/mol
reaction energy: 30.0 ± 0.6 kcal/mol

---

reactant: C=C(F)CC=O
product: C=C(F)/C=C/O
barrier: 65.4 ± 0.4 kcal/mol
reaction energy: 3.3 ± 0.4 kcal/mol

reactant: C=C(F)CC=O
product: C=C=CC=O.F
barrier: 69.2 ± 0.4 kcal/mol
reaction energy: 21.7 ± 0.4 kcal/mol

reactant: C=C(F)CC=O
product: C=C=C.O=CF
barrier: 71.2 ± 0.4 kcal/mol
reaction energy: 23.2 ± 0.4 kcal/mol

reactant: C=C(F)CC=O
product: FC1=CCOC1
barrier: 71.3 ± 2.0 kcal/mol
reaction energy: 6.2 ± 0.4 kcal/mol

reactant: C=C(F)CC=O
product: C#CCC=O.F
barrier: 75.0 ± 0.4 kcal/mol
reaction energy: 27.1 ± 0.4 kcal/mol

---

reactant: CON(P)C(F)C(O)O
product: CO[PH2]=NC(F)C(O)O
barrier: 45.4 ± 2.2 kcal/mol
reaction energy: -50.5 ± 0.7 kcal/mol

reactant: CON(P)C(F)C(O)O
product: CO.OC(O)C(F)N=P
barrier: 47.1 ± 2.1 kcal/mol
reaction energy: -17.3 ± 0.6 kcal/mol

reactant: CON(P)C(F)C(O)O
product: CON(P)C(F)C=O.O
barrier: 49.2 ± 0.6 kcal/mol
reaction energy: 12.8 ± 0.6 kcal/mol

---

reactant: C=CO.Sc1ccccn1
product: O=CCC1C=CC=C(S)N1
barrier: 23.0 ± 0.7 kcal/mol
reaction energy: 0.2 ± 0.7 kcal/mol

reactant: C=CO.Sc1ccccn1
product: CC=O.Sc1ccccn1
barrier: 27.0 ± 0.7 kcal/mol
reaction energy: -9.3 ± 0.7 kcal/mol

reactant: C=CO.Sc1ccccn1
product: O[C@H]1C[C@@H]2C=C[C@H]1N=C2S
barrier: 31.8 ± 0.7 kcal/mol
reaction energy: -6.9 ± 0.7 kcal/mol

reactant: C=CO.Sc1ccccn1
product: C=COC1C=CC=C(S)N1
barrier: 37.8 ± 0.7 kcal/mol
reaction energy: 12.0 ± 0.7 kcal/mol

reactant: C=CO.Sc1ccccn1
product: O=CCC1C=C(S)N=CC1
barrier: 44.5 ± 0.7 kcal/mol
reaction energy: 1.7 ± 0.7 kcal/mol

reactant: C=CO.Sc1ccccn1
product: O=CCC1(S)CC=CC=N1
barrier: 46.2 ± 0.7 kcal/mol
reaction energy: 2.7 ± 0.7 kcal/mol

reactant: C=CO.Sc1ccccn1
product: O=CCC1C=NC(S)=CC1
barrier: 47.8 ± 0.7 kcal/mol
reaction energy: 2.8 ± 0.7 kcal/mol

reactant: C=CO.Sc1ccccn1
product: O=CC[C@H]1C=CC=N[C@@H]1S
barrier: 52.5 ± 0.7 kcal/mol
reaction energy: 4.7 ± 0.7 kcal/mol

---

reactant: CCC(O)(Cl)/C(C)=N\O
product: CCC(=O)/C(C)=N\O.Cl
barrier: 23.5 ± 0.6 kcal/mol
reaction energy: 9.2 ± 0.7 kcal/mol

reactant: CCC(O)(Cl)/C(C)=N\O
product: CC#N.CCC(=O)Cl.O
barrier: 43.2 ± 0.6 kcal/mol
reaction energy: -25.6 ± 0.6 kcal/mol

reactant: CCC(O)(Cl)/C(C)=N\O
product: CC/C(Cl)=C(\C)N=O.O
barrier: 56.4 ± 0.6 kcal/mol
reaction energy: 30.2 ± 0.7 kcal/mol

reactant: CCC(O)(Cl)/C(C)=N\O
product: C=C(NO)C(O)(Cl)CC
barrier: 67.1 ± 0.6 kcal/mol
reaction energy: 14.2 ± 0.6 kcal/mol

reactant: CCC(O)(Cl)/C(C)=N\O
product: C/C(NO)=C(/O)Cl.C=C
barrier: 70.2 ± 0.6 kcal/mol
reaction energy: 43.4 ± 0.7 kcal/mol

reactant: CCC(O)(Cl)/C(C)=N\O
product: C/C(=N/O)C(=O)Cl.CC
barrier: 78.0 ± 0.7 kcal/mol
reaction energy: 12.7 ± 0.6 kcal/mol

---

reactant: CC(C)(CN)/C(O)=N/S
product: CC(C)(CN)/C(O)=[NH+]/[S-]
barrier: 41.0 ± 0.6 kcal/mol
reaction energy: -5.5 ± 0.6 kcal/mol

reactant: CC(C)(CN)/C(O)=N/S
product: C=N.CC(C)=C(O)NS
barrier: 47.0 ± 0.6 kcal/mol
reaction energy: 36.4 ± 0.7 kcal/mol

reactant: CC(C)(CN)/C(O)=N/S
product: CC(C)CN.O=C=NS
barrier: 85.4 ± 0.6 kcal/mol
reaction energy: 12.9 ± 0.6 kcal/mol

---

reactant: C=CO.C[Si](C)(C)c1ccccn1
product: CC(O)C[Si](C)(C)c1ccccn1
barrier: 90.3 ± 0.9 kcal/mol
reaction energy: -21.2 ± 0.9 kcal/mol

reactant: C=CO.C[Si](C)(C)c1ccccn1
product: CC(O)c1ccc([Si](C)(C)C)nc1
barrier: 95.0 ± 2.2 kcal/mol
reaction energy: -24.3 ± 0.9 kcal/mol

---

reactant: COCc1ccccn1.[SiH4]
product: COCC1=NCC=CC1[SiH3]
barrier: 41.9 ± 0.7 kcal/mol
reaction energy: 1.3 ± 0.7 kcal/mol

reactant: COCc1ccccn1.[SiH4]
product: COC[C@H]1C=C[C@H]([SiH3])C=N1
barrier: 42.6 ± 0.8 kcal/mol
reaction energy: 3.2 ± 0.7 kcal/mol

reactant: COCc1ccccn1.[SiH4]
product: COCC1=NC([SiH3])C=CC1
barrier: 44.6 ± 0.7 kcal/mol
reaction energy: 2.4 ± 0.7 kcal/mol

reactant: COCc1ccccn1.[SiH4]
product: COCC1([SiH3])C=CCC=N1
barrier: 44.9 ± 0.8 kcal/mol
reaction energy: 4.2 ± 0.7 kcal/mol

reactant: COCc1ccccn1.[SiH4]
product: COCC1=CCC=CN1[SiH3]
barrier: 52.0 ± 0.7 kcal/mol
reaction energy: -12.6 ± 0.7 kcal/mol

reactant: COCc1ccccn1.[SiH4]
product: COCC1=CC([SiH3])C=CN1
barrier: 60.5 ± 0.7 kcal/mol
reaction energy: -0.1 ± 0.7 kcal/mol

reactant: COCc1ccccn1.[SiH4]
product: C.[SiH3]OCc1ccccn1
barrier: 67.7 ± 0.7 kcal/mol
reaction energy: -42.4 ± 0.7 kcal/mol

---

reactant: CC(C)=CCF.O=C1CSC1Cl
product: C=C(C)[C@H](CF)[C@@]1(O)CS[C@@H]1Cl
barrier: 29.7 ± 0.9 kcal/mol
reaction energy: -11.3 ± 0.8 kcal/mol

reactant: CC(C)=CCF.O=C1CSC1Cl
product: CC(C)(/C=C/F)[C@]1(O)CS[C@H]1Cl
barrier: 35.3 ± 0.8 kcal/mol
reaction energy: -12.8 ± 0.8 kcal/mol

reactant: CC(C)=CCF.O=C1CSC1Cl
product: CC(C)C(CF)OC1=C(Cl)SC1
barrier: 40.5 ± 0.8 kcal/mol
reaction energy: -1.0 ± 0.8 kcal/mol

reactant: CC(C)=CCF.O=C1CSC1Cl
product: CC(C)[C@H](CF)OC1=CS[C@H]1Cl
barrier: 42.6 ± 0.8 kcal/mol
reaction energy: -1.2 ± 0.8 kcal/mol

reactant: CC(C)=CCF.O=C1CSC1Cl
product: CC(C)(CCF)C1(Cl)SCC1=O
barrier: 59.3 ± 0.9 kcal/mol
reaction energy: -25.5 ± 0.8 kcal/mol